[R]COP(OC)OC (loss of formaldehyde): computed barriers against R (gas phase, electronic energies; closed-shell steps only; lowest routes found; machine-learned potential)

R = methyl: CCOP(OC)OC → C=O.CCOPOC

barrier, kJ/mol
CCCOP(OC)OC → C=O.CCCOPOC: 296 ± 3
C#CCOP(OC)OC → C#CCOPOC.C=O: 297 ± 3
COP(OC)OCOC(C)=O → C=O.COPOCOC(C)=O: 298 ± 3
COP(OC)OCc1ccc(C(F)(F)F)cc1 → C=O.COPOCc1ccc(C(F)(F)F)cc1: 301 ± 5
CCOP(OC)OC → C=O.CCOPOC: 302 ± 2